Lowest calculated barriers found (electronic energies, gas phase; reactants and products apart; from a machine-learned potential)

Reactant: CBCSC.CN1CC(N)O1
Product: C=[N+](C)[BH-](C)CSC.NC=O
Reaction energy: -69.1 ± 0.8 kcal/mol
Barrier: 35.8 ± 2.1 kcal/mol